Calculated reactions (electronic energies, gas phase; relative to separate molecules; closed-shell steps only)

From C#C[C@@H]1C[C@@]1(C)C(C)(C)OC
  C=C=CCC(=C)C(C)(C)OC   Ea = 189 ± 2 kJ/mol
  C#CC(=C)C(C)C(C)(C)OC   Ea = 329 ± 9 kJ/mol
  C#CC(C)C(=C)C(C)(C)OC   Ea = 334 ± 2 kJ/mol
  C#CC(COC)C(C)=C(C)C   Ea = 355 ± 2 kJ/mol
  C=C1[C@@H]2[C@@H]1C2(C)C(C)(C)OC   Ea = 388 ± 9 kJ/mol

---

From C=C=C1NC1=O.CC1=C2C(=S)C12
  C=C1[C@@]2(NC2=O)[C@@]12C(=S)C=C2C   Ea = -8 ± 4 kJ/mol

---

From NSCCC1(Cl)CCNCC1
  N.S=CCC1(Cl)CCNCC1   Ea = 268 ± 3 kJ/mol  (loss of ammonia)
  NSCCC1(Cl)[CH-]C[NH2+]CC1   Ea = 320 ± 4 kJ/mol  (hydrogen shift)

---

From CC1CCN=C(ON)O1
  C=CC.C=NC(=O)ON   Ea = 199 ± 3 kJ/mol  (retro-[4+2] cycloaddition)
  C[C@@H]1CCN[C@]2(NO2)O1   Ea = 208 ± 3 kJ/mol
  C=CCCNC(=O)ON   Ea = 229 ± 3 kJ/mol
  C=CCC/N=C(\O)ON   Ea = 259 ± 3 kJ/mol
  C/C=C/CNC(=O)ON   Ea = 297 ± 3 kJ/mol
  CC(O)CC/N=C1\NO1   Ea = 304 ± 3 kJ/mol
  CC(=O)CC/N=C/ON   Ea = 375 ± 3 kJ/mol

---

From C#COC(N)=C=C
  NC#CCC=C=O   Ea = 87 ± 2 kJ/mol  ([3,3] sigmatropic shift)
  C=C=C=N.C=C=O   Ea = 111 ± 2 kJ/mol  (loss of ketene)
  C#CC(=C)C(N)=O   Ea = 137 ± 2 kJ/mol  ([1,3] shift of a group)

---

From NC1COC1=O
  C=CN.O=C=O   Ea = 182 ± 2 kJ/mol  (retro-[2+2] cycloaddition)
  NCC=O.[C-]#[O+]   Ea = 246 ± 2 kJ/mol  (loss of carbon monoxide)
  C=O.NC=C=O   Ea = 269 ± 2 kJ/mol  (retro-[2+2] cycloaddition)
  O[C@@]12N[C@@H]1CO2   Ea = 327 ± 2 kJ/mol
  NC(=C=O)CO   Ea = 338 ± 2 kJ/mol
  NC1=C(O)OC1   Ea = 390 ± 2 kJ/mol
  COC(=O)C=N   Ea = 411 ± 2 kJ/mol

---

From BCOBN.Cl/C=C\CCl
  NBOCBC(CCl)CCl   Ea = -17 ± 3 kJ/mol  (addition)
  B/C(=C/Cl)CCl.COBN   Ea = 105 ± 3 kJ/mol
  C=CCCl.NBOCBCl   Ea = 148 ± 3 kJ/mol

---

From CC(=O)[C@@H](C)[C@H](O)Br
  Br.CC(=O)C(C)C=O   Ea = 134 ± 2 kJ/mol  (loss of hydrogen bromide)
  C/C=C(\C)O.O=CBr   Ea = 137 ± 2 kJ/mol
  C/C(O)=C(/C)C(O)Br   Ea = 276 ± 2 kJ/mol  ([1,3] hydrogen shift)
  C/C(O)=C(\C)C(O)Br   Ea = 277 ± 2 kJ/mol  ([1,3] hydrogen shift)
  C=C(O)[C@@H](C)[C@H](O)Br   Ea = 292 ± 2 kJ/mol  ([1,3] hydrogen shift)
  C/C=C(\O)Br.CC=O   Ea = 345 ± 2 kJ/mol  (loss of acetaldehyde)